Addition, calculated (gas phase, no zero-point energy; relative to separate molecules; closed-shell steps only; ±4 kJ/mol)

(reaction energy, barrier; kJ/mol)
F.N#CCC(=O)OP(=O)(O)O | N#CCC(O)(F)OP(=O)(O)O | -28 | 161
CC1CC=C1Br.N/C=C(\F)P1NO1 | C[C@H]1CC[C@]1(Br)[C@@](F)(C=N)P1NO1 | -98 | 167
C#CCCC(=O)OP(=O)(O)O.c1ccoc1 | C#CCCC(=O)OP(=O)(O)OC1CC=CO1 | 0 | 143
CC1=NNNC1=N.N#CC1=NNS1 | CC1=NN(C(=N)C2=NNS2)NC1=N | -72 | 207
CC1(F)OC1=O.N=C/C(S)=C/O | C[C@]1(F)O[C@@]1(O)O/C=C(\S)C=N | -29 | 171
C=P.CC(=O)OP(=O)(O)O | CPOP(=O)(O)OC(C)=O | -146 | 45